Calculated reactions, lowest barriers found (gas phase, no zero-point energy; closed-shell steps only; from a machine-learned potential)

{
 "reactant": "O/C=C1\\C=NOC1",
 "reactions_ev": [
  {
   "product": "O=N/C=C1\\CC1O",
   "barrier": 2.71,
   "reaction_energy": 2.0,
   "error": 0.09,
   "type": "[1,5] shift of a group"
  },
  {
   "product": "O/C=C1\\[C]NOC1",
   "barrier": 2.93,
   "reaction_energy": 1.24,
   "error": 0.02,
   "type": "[1,2] hydrogen shift"
  },
  {
   "product": "O=CC1=CNOC1",
   "barrier": 3.3,
   "reaction_energy": 0.16,
   "error": 0.02,
   "type": "[1,5] hydrogen shift"
  },
  {
   "product": "[C-]#[N+]OC/C=C/O",
   "barrier": 3.96,
   "reaction_energy": 1.79,
   "error": 0.02
  }
 ]
}